[R]CC(=NC)OC ([1,3] hydrogen shift): calculated barriers for 8 substituents R (gas phase, electronic energies; closed-shell steps only; lowest routes found; machine-learned potential, ±0.7 kcal/mol)

R = trimethylsilyl: C/N=C(/C[Si](C)(C)C)OC → CN/C(=C\[Si](C)(C)C)OC

barrier, kcal/mol
C/N=C(/CS(C)(=O)=O)OC → CN/C(=C\S(C)(=O)=O)OC: 51.1
C/N=C(/CC(C)(C)C)OC → CN/C(=C\C(C)(C)C)OC: 64.5
C/N=C(/Cc1ccco1)OC → CN/C(=C\c1ccco1)OC: 65.7
C/N=C(/CCOC)OC → CN/C(=C\COC)OC: 65.9
C/N=C(/C[Si](C)(C)C)OC → CN/C(=C\[Si](C)(C)C)OC: 59.9
C/N=C(/CC(N)=O)OC → CN/C(=C\C(N)=O)OC: 56.0
C/N=C(/Cc1ccc(OC)cc1)OC → CN/C(=C\c1ccc(OC)cc1)OC: 69.2
C/N=C(/CC#N)OC → CN/C(=C\C#N)OC: 55.8